Isomers by computed energy, kcal/mol (gas phase, no zero-point energy; best shapes found; ±0.5 kcal/mol)

C=C/C=C(/C)C(=O)O < C[C@]12C[C@H](C1)OC2=O < CC1(C(=O)O)C=CC1 < C[C@@]12C=C[C@@H]1O[C@H]2O < C[C@@]12C=C[C@@H]1C2(O)O
0, 9, 12, 50, 58

[CH2-][S+]1OC(=O)C1C ≈ CC(=C=O)S(C)=O < CO[S+](C)C#C[O-] < [CH2-][S+](O)C(C)=C=O < C[S+](O)C1=C([O-])C1
0, 0, 30, 31, 47